Dissociation, calculated (electronic energies, gas phase; products in contact; machine-learned potential)

barrier, reaction energy in kJ/mol
C/C(=C/O)ON(C)S → C/C([O-])=C/O.CN=[SH+]: 50 ± 2, 5 ± 9
CCC1=CC(N)(Cl)CNN1C → CCC1=[N+](C)NCC(N)=C1.[Cl-]: 58 ± 3, 5 ± 3
CC(N)(Br)CN1C=C1 → CC(=[NH2+])CN1C=C1.[Br-]: 59 ± 2, 22 ± 3
C=C[C@]1(Cl)N[Si@H](N)PC1=C → C=CC1=[NH+][SiH](N)PC1=C.[Cl-]: 77 ± 3, 22 ± 3
NC(Br)CCS → [Br-].[NH2+]=CCCS: 97 ± 2, 45 ± 2
CC[Si@H](C)[C@@H](N)Cl → CC[SiH](C)C=[NH2+].[Cl-]: 97 ± 2, 59 ± 2
NC(Br)CCBr → [Br-].[NH2+]=CCCBr: 99 ± 2, 50 ± 2
CC(=O)NC(Br)CCN → CC(=O)/[NH+]=C/CCN.[Br-]: 110 ± 3, 65 ± 3
CCC(Br)NC(C)=O → CC/C=[NH+]/C(C)=O.[Br-]: 118 ± 2, 73 ± 3
C=CCCC(Br)NC(C)=O → C=CCC/C=[NH+]/C(C)=O.[Br-]: 122 ± 3, 70 ± 3